Calculated reactions, lowest barriers found (gas phase, no zero-point energy; products apart; closed-shell steps only; machine-learned potential, ±0.5 kcal/mol)

reaction, barrier, reaction energy (kcal/mol)
O=CCCC(F)Cl -> Cl.O=CC/C=C\F | 62 | 21
O=CCCC(F)Cl -> F.O=CC/C=C\Cl | 66 | 16
O=CCCC(F)Cl -> F.O=CC/C=C/Cl | 69 | 17
O=CCCC(F)Cl -> O/C=C/CC(F)Cl | 70 | 9
O=CCCC(F)Cl -> C=C(F)Cl.C=CO | 73 | 37
O=CCCC(F)Cl -> O=CCC(Cl)CF | 83 | 3
CCC(Cl)C(=O)O -> C/C=C/C(=O)O.Cl | 61 | 13
CCC(Cl)C(=O)O -> C=C.OC(O)=CCl | 70 | 54
CCC(Cl)C(=O)O -> CCC(Cl)=C(O)O | 76 | 21
CCC(Cl)C(=O)O -> CC(CCl)C(=O)O | 77 | -3
CCC(Cl)C(=O)O -> CCCCl.O=C=O | 78 | -8
CCC(Cl)C(=O)O -> CCC(Cl)=C=O.O | 80 | 42
CCC(Cl)C(=O)O -> O.O=C1CCC1Cl | 93 | 35
CCC(Cl)C(=O)O -> OC1(O)CCC1Cl | 93 | 23
COC(=O)C(Cl)CCCl -> C=CC(Cl)C(=O)OC.Cl | 67 | 21
COC(=O)C(Cl)CCCl -> C=CCl.CO/C(O)=C\Cl | 73 | 57
COC(=O)C(Cl)CCCl -> CO/C(O)=C(\Cl)CCCl | 74 | 27
COC(=O)C(Cl)CCCl -> CO[C@]1(O)[C@H](Cl)C[C@@H]1Cl | 89 | 30
CCC(Cl)c1ccncc1 -> C/C=C/c1ccncc1.Cl | 55 | 15
CCC(Cl)c1ccncc1 -> CC(Cl)Cc1ccncc1 | 69 | -2
CCC(Cl)c1ccncc1 -> C=C.Cl/C=C1\C=CN=CC1 | 76 | 58
CCC(Cl)c1ccncc1 -> C=C.Cl/C=C1/C=CN=CC1 | 77 | 56
CCC(Cl)c1ccncc1 -> Cl[C@@H]1CC[C@H]2C=NCC=C12 | 96 | 18
CCC(Cl)c1ccncc1 -> Cl[C@@H]1CC[C@@H]2C=NCC=C12 | 96 | 19
CCC(Cl)c1ccncc1 -> CCC(Cl)C1=C=CN=CC1 | 113 | 74